Partners for COCF: lowest computed barriers found (gas phase, electronic energies; relative to separate molecules; products apart, ions in contact; closed-shell steps only; machine-learned potential)

| partner | products | barrier (kcal/mol) | reaction energy (kcal/mol) |
|---|---|---|---|
| hydrogen chloride | COCCl.F | 27.4 ± 0.4 | -1.4 ± 0.3 |
| hydrogen bromide | COCBr.F | 30.9 ± 0.4 | -3.4 ± 0.4 |
| hydrazine | COCNN.F | 47.4 ± 0.5 | -5.7 ± 0.4 |
| methylamine | CNCOC.F | 48.7 ± 0.4 | -4.0 ± 0.4 |
| hydrogen cyanide | F.[C-]#[N+]COC | 49.4 ± 0.4 | +11.4 ± 0.4 |
| silane | COC.F[SiH3] | 51.1 ± 0.4 | -41.8 ± 0.3 |
| trimethylamine | COC[N+](C)(C)C.[F-] | 51.1 ± 0.6 | +13.6 ± 0.6 |
| isoprene | C/C=C(/C)CCOCF | 52.1 ± 2.1 | -22.9 ± 0.6 |
| 2-methoxybutadiene | CO/C(C)=C/CC(F)OC | 55.9 ± 2.1 | -26.9 ± 0.7 |
| cyclopentadiene | FCOCC1C=CCC1 | 56.2 ± 2.1 | -21.2 ± 0.6 |
| 1-methoxybutadiene | C/C=C\C(COCF)OC | 61.0 ± 0.7 | -18.9 ± 0.7 |
| dimethylamine | CN(C)C.OCF | 62.8 ± 0.5 | -3.3 ± 0.5 |
| trimethylphosphine | COCCP(C)C.F | 71.2 ± 0.6 | -4.0 ± 0.6 |
| formic acid | COC=O.OCF | 71.8 ± 0.5 | +2.9 ± 0.5 |
| vinyl alcohol | C=COC.OCF | 72.1 ± 0.5 | +2.5 ± 0.5 |
| N,N-dimethylvinylamine | CC[C]N(C)C.OCF | 72.8 ± 0.6 | +25.9 ± 0.6 |